Isomers, calculated energies in kcal/mol (electronic energies, gas phase; best shapes found)

CCC(C)CCC(C)=S  0.0
CC[C@H](C)C[C@@H]1S[C@@H]1C  0.1 ± 0.6
CCC(C)C/C=C(\C)S  2.9 ± 0.6

---

CO/C=C/C(C)=[OH+]  0.0
C/[O+]=C/CC(C)=O  15.7 ± 0.3
C=C(C)/[O+]=C/OC  16.8 ± 0.3
COCC1[O+]=C1C  48.8 ± 0.3

---

C[C@]1(N)C[C@@H](ON)SC1=O  0.0
C[C@]1(N)C[C@H](S)ONC1=O  1.4 ± 0.7
C[C@]1(N)C[C@H](S)ON=C1O  7.3 ± 0.7

---

O=C=CC(F)SC(=O)F  0.0
O=C(F)SC1(F)C=C1O  28.3 ± 0.6
OC1(OC(F)=S)C=C1F  57.0 ± 0.6
OC1=C(F)C1OC(F)=S  59.3 ± 0.6

---

CC1=N[C@H](O)[C@H](C)C1  0.0
CC1=COC(C)(N)C1  5.9 ± 0.6
CC(=N)CC(C)C=O  8.5 ± 0.6
CC(=N)C/C(C)=C\O  16.3 ± 0.6

---

O=C/C(CO)=C1\N[SiH2]1  0.0
O/C=C(/CO)C1=N[SiH2]1  0.5 ± 0.6
O/C=C(\[C]N=[SiH2])CO  19.6 ± 0.6

---

CC(=N)F  0.0
C=C(N)F  11.6 ± 0.3
[CH-]=C([NH3+])F  82.6 ± 0.3

---

C=C1C=C(C(C)C(C)C)S1  0.0
CC(=S)C#CC(C)C(C)C  7.9 ± 0.7
C=C(S)C#CC(C)C(C)C  13.0 ± 0.7
C=C1S/C1=C\C(C)C(C)C  13.7 ± 0.7
CC(S)=C=C1CC1C(C)C  28.6 ± 0.7
CC1=C([C@H]2C[C@H]2C(C)C)S1  29.3 ± 0.7

---

CC=C=C(O)CCC  0.0
CCCC#CC(C)O  1.5 ± 0.3
CCC/C=C1/OC1C  7.3 ± 0.3

---

[N-]=[N+]=NC1(Cl)OC2=NCN=[N+]2[BH-](O)S1  0.0
ClC12N=NN(O[BH2-][N+]3=NCN=C3O1)S2  78.5 ± 1.0
BON1N=NC(Cl)(OC2=NCN=N2)S1  82.1 ± 1.0